Calculated reactions (gas phase, electronic energies; closed-shell steps only; from a machine-learned potential)

Reactions of COc1ccc(COCC#N)cc1

| product | barrier (eV) |
|---|---|
| C=C=N.COc1ccc(C=O)cc1 | 2.65 ± 0.04 |

---

Reactions of C=CCCOCC(N)=O

| product | barrier (eV) |
|---|---|
| C=CCCOCC(=N)O | 2.08 ± 0.03 |
| NC1(O)CC=CCOC1 | 2.71 ± 0.03 |
| C=CCCO/C=C(\N)O | 2.99 ± 0.03 |
| C=C(N)O.C=CCC=O | 3.19 ± 0.03 |
| C=CCCOC=C=O.N | 3.72 ± 0.03 |
| C=CCCOC.N=C=O | 4.46 ± 0.03 |

---

Reactions of CCCOCN(C)C

| product | barrier (eV) |
|---|---|
| CCC=O.CN(C)C | 2.71 ± 0.02 |
| C=CC.CN(C)CO | 3.24 ± 0.02 |
| C=NC.CCCOC | 4.16 ± 0.03 |
| CCC.CN(C)C=O | 4.19 ± 0.03 |

---

Reactions of COCCOCc1ccccc1

| product | barrier (eV) |
|---|---|
| C=C1C=CC=CC1.COCC=O | 2.73 ± 0.02 |
| C.O=CCOCc1ccccc1 | 3.96 ± 0.09 |

---

Reactions of FC(F)(F)OCOCc1cccs1

| product | barrier (eV) |
|---|---|
| FCOCc1cccs1.O=C(F)F | 2.17 ± 0.04 |
| C=C1CC=CS1.O=COC(F)(F)F | 2.29 ± 0.04 |
| Cc1cccs1.O=COC(F)(F)F | 3.04 ± 0.10 |
| FC(F)(F)OCOCC=C=CC=S | 4.59 ± 0.04 |
| C=C=CC(=S)COCOC(F)(F)F | 4.62 ± 0.04 |
| FC(F)F.O=COCc1cccs1 | 5.16 ± 0.10 |

---

Reactions of C#CCOCCC

| product | barrier (eV) |
|---|---|
| C=C=C.CCC=O | 2.03 ± 0.01 |
| C=C=COCCC | 3.09 ± 0.01 |
| C=C1COCC1C | 3.27 ± 0.09 |
| C#CC=O.CCC | 3.82 ± 0.01 |

---

Reactions of NCCOCC1CCC1

| product | barrier (eV) |
|---|---|
| C=COCC1CCC1.N | 3.23 ± 0.03 |
| C=CN.OCC1CCC1 | 3.34 ± 0.03 |
| C=N.COCC1CCC1 | 4.79 ± 0.03 |

---

Reactions of C=C(C)COCC

| product | barrier (eV) |
|---|---|
| C=C(C)C.CC=O | 2.15 ± 0.01 |
| C=C.C=C(C)CO | 3.10 ± 0.01 |
| CC1(C)CCOC1 | 3.90 ± 0.01 |
| C=C(C)CC.C=O | 4.16 ± 0.01 |

---

Reactions of [SiH3]COCc1ccc(Cl)cc1

| product | barrier (eV) |
|---|---|
| ClC1=CCC2=CC1[SiH2]COC2 | 2.52 ± 0.03 |
| C=C1C=CC(Cl)=CC1.O=C[SiH3] | 2.64 ± 0.03 |
| C[SiH2]OCc1ccc(Cl)cc1 | 2.72 ± 0.03 |
| [SiH3][C@H]1OCC2=CCC(Cl)=C[C@@H]21 | 4.21 ± 0.04 |

---

Reactions of N#CCCOCO

| product | barrier (eV) |
|---|---|
| C=O.N#CCCO | 2.17 ± 0.02 |
| C=CC#N.OCO | 2.86 ± 0.02 |
| CO.N#CCC=O | 3.42 ± 0.02 |
| C=C.N#COCO | 3.49 ± 0.02 |
| N#CCCOC=O.[H][H] | 3.67 ± 0.02 |
| N=C=CCOCO | 4.19 ± 0.02 |
| N=C1CC1OCO | 5.20 ± 0.02 |

---

Reactions of CC(=O)NCOCS(C)=O

| product | barrier (eV) |
|---|---|
| C/C(O)=N\COCS(C)=O | 2.30 ± 0.03 |
| C[S+]1[CH-]OCNC(C)(O)O1 | 2.31 ± 0.03 |
| [CH2-][S+](O)COCNC(C)=O | 2.40 ± 0.03 |
| CC(=O)NCO[CH-][S+](C)O | 2.52 ± 0.03 |
| C=NC(C)=O.CS(=O)CO | 2.80 ± 0.03 |
| C=C(O)NCOCS(C)=O | 3.17 ± 0.03 |
| CC(=O)NC=O.[CH2-][S+](C)O | 4.19 ± 0.09 |
| CS(=O)COC=N.C[C]O | 4.88 ± 0.03 |

---

Reactions of COCCc1ccccc1

| product | barrier (eV) |
|---|---|
| C=Cc1ccccc1.CO | 2.97 ± 0.02 |
| C=O.CCc1ccccc1 | 3.86 ± 0.09 |
| C.O=CCc1ccccc1 | 3.87 ± 0.09 |
| COC1CC12C=CCC=C2 | 3.88 ± 0.02 |
| COCC=C1C=CCC=C1 | 4.38 ± 0.02 |
| C1=C[C@H]2CCOC[C@@H]2C=C1 | 5.28 ± 0.02 |